Lowest calculated barriers found (gas phase, electronic energies; products apart; closed-shell steps only)

C1CC2CNOC2=N1
1. [O-]NCC1C#[N+]CC1; barrier 69.1 ± 2.1 kcal/mol, ΔE = 63.3 ± 2.1 kcal/mol  (ring opening)
2. C=NOC1=NCCC1; barrier 73.8 ± 2.1 kcal/mol, ΔE = 1.8 ± 0.6 kcal/mol


CN=C=C1OCCN=C1F
1. C/N=C\C1=C(F)N=CCO1; barrier 61.8 ± 0.7 kcal/mol, ΔE = -1.0 ± 0.7 kcal/mol  ([1,5] hydrogen shift)
2. C=C/N=C(/F)C(=O)/C=N/C; barrier 66.8 ± 0.7 kcal/mol, ΔE = -4.5 ± 0.7 kcal/mol
3. C=NC(F)=C=C=NC.C=O; barrier 69.6 ± 0.7 kcal/mol, ΔE = 48.1 ± 0.7 kcal/mol  (retro-[4+2] cycloaddition)
4. C=N[C]C1=C(F)NCCO1; barrier 81.2 ± 0.8 kcal/mol, ΔE = 24.1 ± 0.7 kcal/mol  ([1,6] hydrogen shift)
5. C=NC#COCC/N=C/F; barrier 92.8 ± 0.8 kcal/mol, ΔE = 40.3 ± 0.7 kcal/mol